Lowest calculated barriers found (gas phase, no zero-point energy; products apart; from a machine-learned potential, ±0.8 kcal/mol)

{
  "reactant": "C=CCC(=S)OCCC(C)=O",
  "reactions_kcal_mol": [
    {
      "product": "C=CC(C)=O.C=CCC(=O)S",
      "barrier": 42.4,
      "reaction_energy": 12.6
    },
    {
      "product": "C=C/C=C(/S)OCCC(C)=O",
      "barrier": 57.3,
      "reaction_energy": 10.2,
      "type": "[1,3] hydrogen shift"
    },
    {
      "product": "C=CC=C=S.CC(=O)CCO",
      "barrier": 75.0,
      "reaction_energy": 27.7
    }
  ]
}
{
  "reactant": "CC(=O)NCC(=S)OCS(C)=O",
  "reactions_kcal_mol": [
    {
      "product": "[CH2-][S+]1COC(S)(CNC(C)=O)O1",
      "barrier": 45.3,
      "reaction_energy": 22.0
    },
    {
      "product": "CC(=O)NCC(=O)SCS(C)=O",
      "barrier": 51.0,
      "reaction_energy": -13.4,
      "type": "[1,3] shift of a group"
    },
    {
      "product": "CC(=O)NCC(=S)O[CH-][S+](C)O",
      "barrier": 52.9,
      "reaction_energy": 26.5,
      "type": "[1,3] hydrogen shift"
    },
    {
      "product": "[CH2-][S+](O)COC(=S)CNC(C)=O",
      "barrier": 57.6,
      "reaction_energy": 28.2,
      "type": "[1,3] hydrogen shift"
    },
    {
      "product": "CC(=O)NCC=S.CS(=O)C=O",
      "barrier": 78.2,
      "reaction_energy": 24.3
    }
  ]
}